Calculated reactions, lowest barriers found (electronic energies, gas phase; relative to the pair in contact; products in contact; from a machine-learned potential)

Start: FC(F)(F)OCCl.[BH4-]

| product | barrier (kcal/mol) | reaction energy (kcal/mol) | kind |
|---|---|---|---|
| COC(F)(F)F.[BH3-]Cl | 21 ± 1 | -44 ± 1 |  |
| [BH3-][O+](C)C(F)(F)F.[Cl-] | 21 ± 1 | -24 ± 1 |  |
| CCl.[BH3-]OC(F)(F)F | 27 ± 1 | -51 ± 1 |  |
| B.OC(F)(F)F.[CH2-]Cl | 69 ± 2 | +53 ± 2 |  |

Start: ClCCCl.[BH4-]

| product | barrier (kcal/mol) | reaction energy (kcal/mol) | kind |
|---|---|---|---|
| B.CCCl.[Cl-] | 21 ± 1 | -11 ± 1 | loss of chloride |
| B.C=C.Cl.[Cl-] | 45 ± 1 | +22 ± 1 |  |

Start: C#CCCCl.[BH4-]

| product | barrier (kcal/mol) | reaction energy (kcal/mol) | kind |
|---|---|---|---|
| B.C=[C-]CCCl | 21 ± 1 | +20 ± 1 | hydrogen transfer between molecules |

Start: O=C(O)CCl.[Br-]

| product | barrier (kcal/mol) | reaction energy (kcal/mol) | kind |
|---|---|---|---|
| O=C(O)CBr.[Cl-] | 13 ± 1 | +5 ± 1 | substitution at carbon |
| CCl.O=C=O.[Br-] | 46 ± 1 | -11 ± 1 | loss of chloromethane |

Start: OB(O)CCl.[Br-]

| product | barrier (kcal/mol) | reaction energy (kcal/mol) | kind |
|---|---|---|---|
| O[B-](O)(Cl)CBr | 23 ± 1 | +13 ± 1 |  |
| CCl.[O-]B(O)Br | 66 ± 1 | +16 ± 1 |  |

Start: CSCCl.[Br-]

| product | barrier (kcal/mol) | reaction energy (kcal/mol) | kind |
|---|---|---|---|
| CSCBr.[Cl-] | 20 ± 1 | +5 ± 1 | substitution at carbon |
| CBr.[S-]CCl | 35 ± 1 | +28 ± 1 | substitution at carbon |
| C[S-].ClCBr | 50 ± 1 | +42 ± 1 | substitution at carbon |

Start: Cc1ccc(CCl)cc1.[Br-]

| product | barrier (kcal/mol) | reaction energy (kcal/mol) | kind |
|---|---|---|---|
| C=C1C=CC(C)(Br)C=C1.[Cl-] | 31 ± 1 | +30 ± 1 |  |

Start: FCCl.[Br-]

| product | barrier (kcal/mol) | reaction energy (kcal/mol) | kind |
|---|---|---|---|
| FCBr.[Cl-] | 19 ± 1 | +8 ± 1 | substitution at carbon |
| ClCBr.[F-] | 41 ± 1 | +31 ± 1 | substitution at carbon |